[1,5] hydrogen shift, calculated barrier (gas phase, electronic energies; closed-shell steps only)

barrier in kcal/mol
CNC(=C=N)C1=C(C)OC1>>C=C1OC/C1=C(/C=N)NC  34.0 ± 0.7
C=C(SC)C(S)=C=O>>C=[S+]C(=C)/C(S)=C/[O-]  48.5 ± 2.1
CC(/N=C(\N)CF)=N\S>>C/C(=N/C(=N)CF)NS  10.2 ± 0.7
C#CC1=C(N)C=CCO1>>C#CC1OC=CC=C1N  46.1 ± 0.6
C=C=C=C(C)CO>>C=C(C#CC)CO  63.5 ± 0.3
C/C(=N\N)C(=O)N[SiH3]>>C/C(N=N)=C(\O)N[SiH3]  89.0 ± 0.6
CC1=NCN=C1>>Cc1c[nH]cn1  35.6 ± 0.4